Calculated reactions (electronic energies, gas phase; products apart; closed-shell steps only; from a machine-learned potential, ±2 kJ/mol)

C#C[C@H:1](C)[C@H:2](C)[Cl:3] → C#C/[C:1](C)=[CH:2]\C.[ClH:3] (loss of hydrogen chloride): broken C1-H4, C2-Cl3; formed Cl3-H4; ΔE = 63 kJ/mol   barrier 231 kJ/mol

C#C[C@H](C)[C@H:1]([CH3:2])[Cl:3] → C#CC(C)[CH:1]=[CH2:2].[ClH:3] (loss of hydrogen chloride): broken C1-Cl3, C2-H4; formed Cl3-H4; ΔE = 91 kJ/mol   barrier 242 kJ/mol

C#C[C@H:1](C)[C@H:2](C)[Cl:3] → C#C[C:1](C)([CH2:2]C)[Cl:3] (rearrangement): broken C1-H4, C2-Cl3; formed C1-Cl3, C2-H4; ΔE = 7 kJ/mol   barrier 298 kJ/mol

C[C@H](Cl)[C@H]([C:2]#[CH:1])[CH3:3] → C[C@H](Cl)[C@@H]1[C:2](=[CH2:1])[CH2:3]1 (rearrangement): broken C3-H4; formed C1-H4, C2-C3; ΔE = 19 kJ/mol   barrier 432 kJ/mol